Computed reactions, easiest found (electronic energies, gas phase; products apart; closed-shell steps only)

SC[SiH2]Cc1ccccc1
1. C1=C[C@@H]2C[SiH2]CS[C@H]2C=C1; Ea = 68.8 ± 2.1 kcal/mol; ΔE = +18.4 ± 0.7 kcal/mol
2. C=[SiH]Cc1ccccc1.S; Ea = 85.6 ± 0.7 kcal/mol; ΔE = +40.0 ± 0.7 kcal/mol

---

NC[SiH2]CC(F)F
1. C=CF.NC[SiH2]F; Ea = 42.8 ± 0.5 kcal/mol; ΔE = -9.2 ± 0.5 kcal/mol
2. [NH3+]C[SiH-]CC(F)F; Ea = 58.0 ± 0.5 kcal/mol; ΔE = +44.8 ± 0.5 kcal/mol
3. F.NC[SiH2]/C=C/F; Ea = 64.8 ± 0.5 kcal/mol; ΔE = +20.6 ± 0.5 kcal/mol
4. N[SiH2]CCC(F)F; Ea = 75.9 ± 0.6 kcal/mol; ΔE = -23.6 ± 0.5 kcal/mol
5. FC(F)C[SiH]1CN1.[H][H]; Ea = 79.2 ± 0.5 kcal/mol; ΔE = +34.2 ± 0.5 kcal/mol
6. C1N[SiH2]1.CC(F)F; Ea = 82.2 ± 0.5 kcal/mol; ΔE = +29.4 ± 0.5 kcal/mol
7. NC[SiH2]C(F)CF; Ea = 91.3 ± 0.5 kcal/mol; ΔE = +15.9 ± 0.5 kcal/mol